Lowest calculated barriers found (gas phase, no zero-point energy; products apart; ±0.03 eV)

product, reaction energy, barrier (eV)

Start: CCC(C)=C=C(F)C1C[SiH2]1
CCC(C)=C=C=CC[SiH2]F	-2.36	1.23
C=C(C#CC1C[SiH2]1)CC.F	0.45	2.61
C1=C[SiH2]1.CCC(C)C#CF	2.19	3.00